Computed reactions, easiest found (gas phase, no zero-point energy; products apart; closed-shell steps only)

{"reactant": "C=CCC(C)=S", "reactions_kj_mol": [{"product": "CC1C=CCS1", "reaction_energy": -65, "barrier": 202, "error": 2}, {"product": "C=C/C=C(\\C)S", "reaction_energy": -5, "barrier": 229, "error": 2, "type": "[1,3] hydrogen shift"}, {"product": "C=C1CC(C)S1", "reaction_energy": -7, "barrier": 242, "error": 9}, {"product": "C=C/C=C(/C)S", "reaction_energy": -10, "barrier": 242, "error": 2, "type": "[1,3] hydrogen shift"}, {"product": "CC1=CCCS1", "reaction_energy": -76, "barrier": 243, "error": 2}, {"product": "C=CCC(=C)S", "reaction_energy": 18, "barrier": 252, "error": 2, "type": "[1,3] hydrogen shift"}, {"product": "C=C1CCCS1", "reaction_energy": -68, "barrier": 269, "error": 2}, {"product": "C=C=S.C=CC", "reaction_energy": 117, "barrier": 292, "error": 2, "type": "loss of propene"}]}

{"reactant": "CC(=S)C=O", "reactions_kj_mol": [{"product": "C=C1SC1O", "reaction_energy": 74, "barrier": 211, "error": 2}, {"product": "C[C-]1C2O[S+]12", "reaction_energy": 119, "barrier": 220, "error": 8}, {"product": "C[C@@]12O[C@@H]1S2", "reaction_energy": 210, "barrier": 222, "error": 2}, {"product": "C=C(S)C=O", "reaction_energy": -1, "barrier": 261, "error": 2, "type": "[1,3] hydrogen shift"}, {"product": "C[C]S.[C-]#[O+]", "reaction_energy": 207, "barrier": 263, "error": 1, "type": "loss of carbon monoxide"}]}

{"reactant": "CCC(=S)C(C)C", "reactions_kj_mol": [{"product": "CCC(S)=C(C)C", "reaction_energy": 9, "barrier": 215, "error": 2}, {"product": "C/C=C(\\S)C(C)C", "reaction_energy": 10, "barrier": 258, "error": 2, "type": "[1,3] hydrogen shift"}, {"product": "CC(C)C1(S)CC1", "reaction_energy": 41, "barrier": 280, "error": 9}, {"product": "C=C.CC(C)C=S", "reaction_energy": 126, "barrier": 290, "error": 9, "type": "loss of ethylene"}, {"product": "C=CC.CCC=S", "reaction_energy": 119, "barrier": 295, "error": 2, "type": "loss of propene"}]}

{"reactant": "CC(=S)C1CO1", "reactions_kj_mol": [{"product": "CC1=COCS1", "reaction_energy": -75, "barrier": 198, "error": 2, "type": "[1,3] shift of a group"}, {"product": "CC1=[S+]CC1[O-]", "reaction_energy": 147, "barrier": 202, "error": 2, "type": "[1,4] shift of a group"}, {"product": "C[C@@]12CO[C@@H]1S2", "reaction_energy": 15, "barrier": 222, "error": 2}, {"product": "C=O.CC1=CS1", "reaction_energy": 164, "barrier": 239, "error": 2, "type": "loss of formaldehyde"}, {"product": "C=C(S)C1CO1", "reaction_energy": 20, "barrier": 247, "error": 2}, {"product": "C[C-]1C2CO[S+]12", "reaction_energy": 172, "barrier": 252, "error": 2}, {"product": "CC(=O)C(C)=S", "reaction_energy": -111, "barrier": 267, "error": 9}]}

{"reactant": "CC(=S)N(C)C", "reactions_kj_mol": [{"product": "C=C(S)N(C)C", "reaction_energy": 77, "barrier": 238, "error": 2, "type": "[1,3] hydrogen shift"}, {"product": "C/N=C(\\C)SC", "reaction_energy": 19, "barrier": 274, "error": 2, "type": "[1,3] shift of a group"}, {"product": "C=C([S-])[NH+](C)C", "reaction_energy": 134, "barrier": 295, "error": 2, "type": "[1,3] hydrogen shift"}, {"product": "C=NC.CC=S", "reaction_energy": 149, "barrier": 357, "error": 2}]}

{"reactant": "C=CCCC(N)=S", "reactions_kj_mol": [{"product": "C=CCCC(=N)S", "reaction_energy": 48, "barrier": 164, "error": 2, "type": "[1,3] hydrogen shift"}, {"product": "C=CCSC(=C)N", "reaction_energy": 75, "barrier": 171, "error": 2, "type": "[3,3] sigmatropic shift"}, {"product": "CC1CCC(=N)S1", "reaction_energy": -52, "barrier": 214, "error": 2}, {"product": "N=C1CCCCS1", "reaction_energy": -38, "barrier": 223, "error": 2}, {"product": "C=CC/C=C(\\N)S", "reaction_energy": 66, "barrier": 252, "error": 2, "type": "[1,3] hydrogen shift"}, {"product": "C=CC/C=C(/N)S", "reaction_energy": 69, "barrier": 260, "error": 2, "type": "[1,3] hydrogen shift"}, {"product": "NC1(S)CC=CC1", "reaction_energy": 9, "barrier": 261, "error": 2}, {"product": "CC1CC=C(N)S1", "reaction_energy": -20, "barrier": 264, "error": 2}, {"product": "CC1CCC(=S)N1", "reaction_energy": -74, "barrier": 272, "error": 2}, {"product": "NC1CC=CCS1", "reaction_energy": -1, "barrier": 305, "error": 2}, {"product": "C=C(N)S.C=C=C", "reaction_energy": 215, "barrier": 306, "error": 2}, {"product": "S=C1CCCCN1", "reaction_energy": -65, "barrier": 324, "error": 2}, {"product": "NC1CCC=CS1", "reaction_energy": -10, "barrier": 356, "error": 2}, {"product": "C=CCC.N=C=S", "reaction_energy": 69, "barrier": 375, "error": 2}]}

{"reactant": "CC#CCC(=S)c1ccc(C)cc1", "reactions_kj_mol": [{"product": "CC=C=CC(=S)c1ccc(C)cc1", "reaction_energy": -10, "barrier": 335, "error": 4}]}

{"reactant": "C#CCCC([SiH3])=S", "reactions_kj_mol": [{"product": "C=C=CSC(=C)[SiH3]", "reaction_energy": -1, "barrier": 106, "error": 2, "type": "[3,3] sigmatropic shift"}, {"product": "[SiH3]C12CC[C-]3C1[S+]32", "reaction_energy": 104, "barrier": 184, "error": 2}, {"product": "[SiH3]C1CC=C=CS1", "reaction_energy": -2, "barrier": 186, "error": 2}, {"product": "C#CCCC(=[SiH2])S", "reaction_energy": 76, "barrier": 224, "error": 2, "type": "[1,3] hydrogen shift"}, {"product": "C=C1CCC(=S)[SiH2]1", "reaction_energy": -141, "barrier": 235, "error": 2}, {"product": "C#CC/C=C(\\[SiH3])S", "reaction_energy": 2, "barrier": 242, "error": 2, "type": "[1,3] hydrogen shift"}]}

{"reactant": "CC#CC(=S)CC(C)(C)C", "reactions_kj_mol": [{"product": "C=C(C)C.C=C(S)C#CC", "reaction_energy": 113, "barrier": 205, "error": 3}, {"product": "CC#C/C(S)=C/C(C)(C)C", "reaction_energy": 18, "barrier": 262, "error": 3, "type": "[1,3] hydrogen shift"}, {"product": "C/C=C1\\C(=S)C1C(C)(C)C", "reaction_energy": 50, "barrier": 336, "error": 9}]}

{"reactant": "COC(C)=S", "reactions_kj_mol": [{"product": "CSC(C)=O", "reaction_energy": -57, "barrier": 211, "error": 1, "type": "[1,3] shift of a group"}, {"product": "C=C(S)OC", "reaction_energy": 75, "barrier": 263, "error": 2, "type": "[1,3] hydrogen shift"}, {"product": "C=C=S.CO", "reaction_energy": 154, "barrier": 335, "error": 1, "type": "loss of methanol"}, {"product": "C=O.CC=S", "reaction_energy": 120, "barrier": 342, "error": 2, "type": "loss of formaldehyde"}, {"product": "C=O.C[C]S", "reaction_energy": 315, "barrier": 378, "error": 2, "type": "loss of formaldehyde"}]}

{"reactant": "C=CCC(=S)C(=O)OC", "reactions_kj_mol": [{"product": "C=C/C=C1/SC1(O)OC", "reaction_energy": 108, "barrier": 198, "error": 3}, {"product": "C#C.C=C(S)C(=O)OC", "reaction_energy": 152, "barrier": 257, "error": 3, "type": "loss of acetylene"}, {"product": "C=CCOC(=C=S)OC", "reaction_energy": 207, "barrier": 280, "error": 3, "type": "[3,3] sigmatropic shift"}, {"product": "CCC1CC(=S)C(=O)O1", "reaction_energy": -87, "barrier": 355, "error": 3}]}

{"reactant": "CC(C)C(=S)CCO", "reactions_kj_mol": [{"product": "C=C(S)C(C)C.C=O", "reaction_energy": 98, "barrier": 160, "error": 2, "type": "loss of formaldehyde"}, {"product": "CC(C)C1(S)CCO1", "reaction_energy": 40, "barrier": 176, "error": 2}, {"product": "C=CC(=S)C(C)C.O", "reaction_energy": 42, "barrier": 245, "error": 2, "type": "loss of water"}, {"product": "CC(C)/C(S)=C/CO", "reaction_energy": 14, "barrier": 254, "error": 2, "type": "[1,3] hydrogen shift"}, {"product": "CC(C)C1CCOS1", "reaction_energy": 16, "barrier": 323, "error": 3}, {"product": "C=O.CC(=S)C(C)C", "reaction_energy": 79, "barrier": 378, "error": 2, "type": "loss of formaldehyde"}]}